Easiest reactions found, calculated (gas phase, no zero-point energy; reactants and products apart; closed-shell steps only)

{"reactant": "CO[C@](C)(O)[C@](N)(O)Cl", "reactions_kcal_mol": [{"product": "COC(C)(O)C(N)=O.Cl", "barrier": 16, "reaction_energy": -6, "error": 1, "type": "loss of hydrogen chloride"}, {"product": "COC(C)(O)C(=N)O.Cl", "barrier": 20, "reaction_energy": 9, "error": 1, "type": "loss of hydrogen chloride"}, {"product": "COC(C)(O)C(=O)Cl.N", "barrier": 44, "reaction_energy": 9, "error": 1, "type": "loss of ammonia"}, {"product": "CC(=O)C(N)(O)Cl.CO", "barrier": 46, "reaction_energy": 13, "error": 1, "type": "loss of methanol"}, {"product": "COC(C)(O)C(=N)Cl.O", "barrier": 60, "reaction_energy": 16, "error": 1, "type": "loss of water"}]}

{"reactant": "CSC1(C)CSC1=O", "reactions_kcal_mol": [{"product": "C=C(C)SC.O=C=S", "barrier": 53, "reaction_energy": 1, "error": 1, "type": "retro-[2+2] cycloaddition"}, {"product": "C=S.CC1=C(O)SC1", "barrier": 58, "reaction_energy": 52, "error": 1}, {"product": "C=S.CSC(C)=C=O", "barrier": 62, "reaction_energy": 47, "error": 1, "type": "retro-[2+2] cycloaddition"}, {"product": "C=C1CSC1=O.CS", "barrier": 66, "reaction_energy": 26, "error": 2, "type": "loss of methanethiol"}, {"product": "CSC(C)(C=O)C=S", "barrier": 78, "reaction_energy": 20, "error": 1}]}

{"reactant": "FC1(F)C2=C1C2", "reactions_kcal_mol": [{"product": "FC1=C2CC12F", "barrier": 50, "reaction_energy": -16, "error": 1, "type": "[1,3] shift of a group"}, {"product": "C#CC=C(F)F", "barrier": 60, "reaction_energy": -59, "error": 1}]}

{"reactant": "CC(O)C(=S)Br.NCN", "reactions_kcal_mol": [{"product": "C[C@H](O)[C@]([S-])(Br)[NH2+]CN", "barrier": 1, "reaction_energy": -8, "error": 1, "type": "addition"}]}

{"reactant": "CC(=O)S.CC(C)=CC=N", "reactions_kcal_mol": [{"product": "CC(=O)/N=C/C=C(C)C.S", "barrier": 22, "reaction_energy": -2, "error": 1}]}

{"reactant": "C[C@H]([SiH3])[C@@H]1CC(=O)C1=C=O", "reactions_kcal_mol": [{"product": "C=CC(C)[SiH3].O=C=C=C=O", "barrier": 54, "reaction_energy": 14, "error": 1, "type": "retro-[2+2] cycloaddition"}, {"product": "C/C([SiH3])=C\\CC(=O)C#CO", "barrier": 58, "reaction_energy": 31, "error": 1}, {"product": "C[C@@H]1[SiH2]C(=O)C2=C(O)C[C@H]21", "barrier": 67, "reaction_energy": 1, "error": 1}, {"product": "CC([SiH3])C(C=C=O)C=C=O", "barrier": 76, "reaction_energy": 9, "error": 1}, {"product": "C=C1OC(=O)/C1=C\\C(C)[SiH3]", "barrier": 80, "reaction_energy": -1, "error": 1, "type": "[3,3] sigmatropic shift"}, {"product": "O=C1C[C@H]([SiH3])[C@@H]2CC(O)=C12", "barrier": 85, "reaction_energy": 5, "error": 1}]}

{"reactant": "C[C@H]1C=C[C@H](F)[C@@]1(C)C=O", "reactions_kcal_mol": [{"product": "CC1=CC=CC1(C)C=O.F", "barrier": 58, "reaction_energy": 5, "error": 1, "type": "loss of hydrogen fluoride"}, {"product": "C=O.CC1=C(F)C=CC1C", "barrier": 68, "reaction_energy": 25, "error": 1, "type": "loss of formaldehyde"}]}

{"reactant": "CCC(O)C(=O)CBr", "reactions_kcal_mol": [{"product": "CC[C@H]1O[C@]1(O)CBr", "barrier": 56, "reaction_energy": 18, "error": 1}, {"product": "CCC(O)/C(O)=C\\Br", "barrier": 69, "reaction_energy": 11, "error": 1, "type": "[1,3] hydrogen shift"}, {"product": "CBr.CCC=O.[C-]#[O+]", "barrier": 70, "reaction_energy": 18, "error": 1}, {"product": "CCC(O)CC(=O)Br", "barrier": 71, "reaction_energy": -8, "error": 2}, {"product": "C/C=C/C(=O)CBr.O", "barrier": 74, "reaction_energy": 12, "error": 1, "type": "loss of water"}, {"product": "CC/C(O)=C(\\O)CBr", "barrier": 75, "reaction_energy": 10, "error": 1, "type": "[1,3] hydrogen shift"}, {"product": "CC.O=CC(=O)CBr", "barrier": 95, "reaction_energy": 21, "error": 1, "type": "loss of ethane"}]}

{"reactant": "C/C(=C\\O)CCCN", "reactions_kcal_mol": [{"product": "C=C(C=O)CCCN.[H][H]", "barrier": 65, "reaction_energy": 24, "error": 1, "type": "loss of hydrogen"}, {"product": "CC(C=O)CCCN", "barrier": 69, "reaction_energy": -8, "error": 1, "type": "[1,3] hydrogen shift"}, {"product": "C[C@H]1CCCN[C@@H]1O", "barrier": 72, "reaction_energy": -19, "error": 1}, {"product": "C=CC/C(C)=C/O.N", "barrier": 73, "reaction_energy": 14, "error": 1, "type": "loss of ammonia"}]}

{"reactant": "CPC=C=O.FC1CCSS1", "reactions_kcal_mol": [{"product": "CP[C@H](C(=O)F)[C@@H]1CCSS1", "barrier": 43, "reaction_energy": -37, "error": 1}, {"product": "CP[C@H]1CC[C@H](F)SSC1=O", "barrier": 58, "reaction_energy": -27, "error": 2}]}

{"reactant": "C[C@H](P)C[C@H]1CO1", "reactions_kcal_mol": [{"product": "CC(P)CCC=O", "barrier": 61, "reaction_energy": -22, "error": 2}, {"product": "CC(=O)CC(C)P", "barrier": 61, "reaction_energy": -29, "error": 2}, {"product": "C.P=CCC1CO1", "barrier": 89, "reaction_energy": 20, "error": 2, "type": "loss of methane"}]}

{"reactant": "N#CSN1CS1", "reactions_kcal_mol": [{"product": "S=C=NS1=NC1", "barrier": 19, "reaction_energy": 15, "error": 1, "type": "[2,3] sigmatropic shift"}, {"product": "N#C/[S+]=N/C[S-]", "barrier": 31, "reaction_energy": 23, "error": 2, "type": "ring opening"}, {"product": "N#CS/N=C/S", "barrier": 36, "reaction_energy": -20, "error": 2}, {"product": "C1=NS1.N=C=S", "barrier": 45, "reaction_energy": 8, "error": 1}, {"product": "S=C=NCN=S", "barrier": 48, "reaction_energy": -5, "error": 2}]}